[1,4] hydrogen shift, calculated (electronic energies, gas phase; from a machine-learned potential, ±0.4 kcal/mol)

(barrier, reaction energy; kcal/mol)
C#CC([O-])C(C)=O | C#CC(O)C(=C)[O-] | 16.7 | -7.0
C#CCC([O-])C(C)=O | C#CCC(O)C(=C)[O-] | 15.8 | -9.0
O=C(CCO)[C@H]([O-])[C@H]1CO1 | [O-]/C(=C\CO)[C@H](O)[C@H]1CO1 | 24.9 | -2.4
COc1ccc(CC(=O)C[O-])cc1 | COc1ccc(/C=C(\[O-])CO)cc1 | 12.4 | -19.7